Calculated barriers for different R in [R]CS(=O)(=O)Cl with ozone (addition) (gas phase, no zero-point energy; relative to separate molecules; lowest routes found; from a machine-learned potential)

R = bromo: O=S(=O)(Cl)CBr.O=[O+][O-] → O=S(=O)(Cl)C(Br)OOO

barrier, reaction energy (kcal/mol)
propynyl: 26.3 ± 2.1, -37.4 ± 0.8
bromo: 28.7 ± 2.1, -38.5 ± 0.6
trifluoromethoxy: 30.2 ± 2.2, -41.9 ± 0.9
isopropyl: 30.2 ± 2.2, -40.3 ± 0.8
silyl: 30.3 ± 2.1, -37.5 ± 0.6
benzyl: 30.9 ± 2.3, -42.0 ± 1.1